Lowest calculated barriers found (gas phase, electronic energies; reactants and products apart; closed-shell steps only)

reaction, barrier, reaction energy (kcal/mol)
O=C=CC1=NN[C@@H]2N[C@H]12>>N=C1CNN=C1C=C=O  44.7 ± 0.7  -18.8 ± 0.7
O=C=CC1=NN[C@@H]2N[C@H]12>>NC1C=NN=C1C=C=O  62.5 ± 0.7  -15.0 ± 0.6
O=C=CC1=NN[C@@H]2N[C@H]12>>O=C=C[C@@]12N=NC[C@@H]1N2  80.5 ± 0.7  +7.0 ± 0.7
C=CCSB(C)CC>>C=C.C=CCSBC  48.6 ± 0.6  +33.4 ± 0.6
C=CCSB(C)CC>>CCB1CCCCS1  70.9 ± 2.1  -20.0 ± 0.6
C=CCSB(C)CC>>CCB1CC(C)CS1  87.5 ± 0.6  -22.2 ± 0.6
C[C@@H]1N[C@@H](N)CC(Br)=C1F>>CC1N=CCC(Br)=C1F.N  59.5 ± 0.7  +11.0 ± 0.7
C[C@@H]1N[C@@H](N)CC(Br)=C1F>>CC(N)/C(F)=C(/Br)CC=N  60.4 ± 0.7  +15.9 ± 0.7
C[C@@H]1N[C@@H](N)CC(Br)=C1F>>C=C/C(F)=C(/Br)CC(N)N  73.0 ± 0.7  +13.3 ± 0.7
COC1[BH-](C(C)(C)C)[S+]1C>>COC(BSC)C(C)(C)C  21.8 ± 0.7  -15.3 ± 0.7
COC1[BH-](C(C)(C)C)[S+]1C>>COB(CSC)C(C)(C)C  92.5 ± 0.7  -41.6 ± 0.7
COC1[BH-](C(C)(C)C)[S+]1C>>C.C=C(C)[BH-]1C(OC)[S+]1C  95.1 ± 2.1  +19.4 ± 0.7
C=C(/N=C(\N)C=N)SCC>>CCS/C(C)=N/C(=N)C=N  29.8 ± 0.7  0.0 ± 0.7
C=C(/N=C(\N)C=N)SCC>>C=C.CC(=S)/N=C(\N)C=N  46.2 ± 0.7  +13.1 ± 0.7
COC(C=C=C(O)F)=C(C)C>>C=C(C)/C(=C\C=C(\O)F)OC  26.5 ± 0.8  -20.9 ± 0.8
COC(C=C=C(O)F)=C(C)C>>COC1=C/C(=C(\O)F)C1(C)C  36.2 ± 0.8  -13.6 ± 0.8
COC(C=C=C(O)F)=C(C)C>>COC(C=C=C=O)=C(C)C.F  46.0 ± 0.8  +1.3 ± 0.8
CC1=CC(=N)C1.SC1CNC1>>CC1(N2CC(S)C2)CC(=N)C1  35.2 ± 0.8  -22.7 ± 0.8
C/C=C(\N)CC(N)[SiH3]>>C=C(N)CC.N=C[SiH3]  46.4 ± 0.6  +22.7 ± 0.6
C/C=C(\N)CC(N)[SiH3]>>C/C=C1/CC(N)[SiH2]N1.[H][H]  52.6 ± 0.6  -0.9 ± 0.6
C/C=C(\N)CC(N)[SiH3]>>C/C=C/CC(N)[SiH2]N  60.8 ± 0.6  -21.6 ± 0.6
C/C=C(\N)CC(N)[SiH3]>>CCC(=N)CC(N)[SiH3]  71.2 ± 0.6  -0.8 ± 0.6
C/C=C(\N)CC(N)[SiH3]>>CC1=C(N)CC(N)[SiH2]1.[H][H]  73.8 ± 0.6  +9.0 ± 0.6